Easiest reactions found, calculated (gas phase, no zero-point energy; relative to the pair in contact; products in contact; ±2 kJ/mol)

reactant: C=C(C)/C=C/C=O.[F-]
product: C/C(=C\C=C/[O-])CF
barrier: 36 kJ/mol
reaction energy: -34 kJ/mol

reactant: C=C(C)/C=C/C=O.[F-]
product: C=C(C)/C=C/C([O-])F
barrier: 39 kJ/mol
reaction energy: -6 kJ/mol

reactant: C=C(C)/C=C/C=O.[F-]
product: C/C(=C/C=C/[O-])CF
barrier: 42 kJ/mol
reaction energy: -30 kJ/mol

reactant: C=C(C)/C=C/C=O.[F-]
product: C=C(C)C(F)/C=C\[O-]
barrier: 50 kJ/mol
reaction energy: -7 kJ/mol

reactant: C=C(C)/C=C/C=O.[F-]
product: C[C@@]1(F)C[C@H]1/C=C\[O-]
barrier: 94 kJ/mol
reaction energy: 35 kJ/mol


reactant: C=C[O-].CS/C=C\C=O
product: C=COC(/C=C\[O-])SC
barrier: 38 kJ/mol
reaction energy: -4 kJ/mol


reactant: NCC(F)F.[Cl-]
product: NCC(F)Cl.[F-]
barrier: 195 kJ/mol
reaction energy: 150 kJ/mol

reactant: NCC(F)F.[Cl-]
product: F.N/C=C\F.[Cl-]
barrier: 276 kJ/mol
reaction energy: -11 kJ/mol

reactant: NCC(F)F.[Cl-]
product: F[CH-]F.NCCl
barrier: 351 kJ/mol
reaction energy: 337 kJ/mol